Isomers by computed energy, kcal/mol (electronic energies, gas phase; best shapes found; machine-learned potential, ±0.6 kcal/mol)

| isomer | energy |
|---|---|
| CN1SCO[C@H](Br)[C@@]1(F)Cl | 0.0 |
| CN1SCO[C@@]1(F)[C@@H](Cl)Br | 0.2 |
| C[NH+]1SCOC1(F)[C-](Cl)Br | 54.4 |
| C[NH+]1S[CH-]OC1(F)C(Cl)Br | 68.4 |

| isomer | energy |
|---|---|
| CC(=O)N/C(C)=C\[Si](C)(C)C | 0.0 |
| CC(=O)/N=C(/C)C[Si](C)(C)C | 0.1 |
| CC(=O)/N=C(\C)C[Si](C)(C)C | 1.3 |
| CC1=N[C@@H](C)O[C@@H]1[Si](C)(C)C | 11.1 |

| isomer | energy |
|---|---|
| C=C/C=C\C(F)F | 0.0 |
| C/C=C\C=C(F)F | 1.4 |
| F/C=C\C=C/CF | 7.8 |

| isomer | energy |
|---|---|
| C=CC(C(=O)O)C(=O)COC | 0.0 |
| C=C1C(C(=O)COC)C1(O)O | 44.6 |
| C#CC(O)(O)/C=C(/O)COC | 51.1 |

| isomer | energy |
|---|---|
| CS/C=C/C=C/C1CC1 | 0.0 |
| CC(C=S)/C=C/C1CC1 | 3.3 |
| CS[C@@H]1C=C[C@H]1C1CC1 | 13.5 |
| CSC/C=C\[C@@H]1[C@H]2C[C@@H]12 | 22.2 |

| isomer | energy |
|---|---|
| CO[PH](F)=NCO | 0.0 |
| CON(CO)PF | 51.6 |
| [CH2-][N+](OC)=[PH](O)F | 82.4 |

| isomer | energy |
|---|---|
| C=C(C(=N)S)C(C)OC | 0.0 |
| C=C(/C=[NH+]\[S-])C(C)OC | 17.5 |
| C=C([C@@H](C)OC)[C@H]1NS1 | 20.9 |

| isomer | energy |
|---|---|
| CC(=O)N/C=C\C=C\Cl | 0.0 |
| CC(=O)/N=C/C=C\CCl | 9.3 |
| CC1=NCC=CC(Cl)O1 | 14.7 |
| C=C1NC=CCC(Cl)O1 | 19.2 |
| C[C@@]12N[C@@H](C=C[C@H]1Cl)O2 | 25.4 |

| isomer | energy |
|---|---|
| CP1CCC(=O)C1(C)Cl | 0.0 |
| CP1CC=C(O)C1(C)Cl | 8.8 |
| CP1C[C@@H](C=O)[C@]1(C)Cl | 22.0 |
| CC(Cl)P(C)CC=C=O | 23.9 |
| C=C(Cl)P(C)CCC=O | 24.7 |
| C=C(Cl)C(=O)CCPC | 26.2 |
| C=PCC/C(O)=C(\C)Cl | 32.5 |

| isomer | energy |
|---|---|
| CC(=O)/C(C)=C/P(C)C | 0.0 |
| CC(=O)[C@@]1(C)[C@H](C)P1C | 1.2 |
| C=C(O)/C(C)=C/P(C)C | 12.5 |
| CP(C)[C@@H]1[C@]2(C)O[C@]12C | 57.2 |